Substituent effects on [R]CC(O)(O)CC#N (loss of water), calculated (gas phase, no zero-point energy; lowest routes found; machine-learned potential)

R = 2-hydroxyethyl: N#CCC(O)(O)CCCO → N#CCC(=O)CCCO.O

barrier, kcal/mol
N#CCC(O)(O)CC(=O)O → N#CCC(=O)CC(=O)O.O: 46.6 ± 0.7
N#CCC(O)(O)Cc1ccc(Cl)cc1 → N#CCC(=O)Cc1ccc(Cl)cc1.O: 46.1 ± 1.0
N#CCC(O)(O)Cc1ccc(C#N)cc1 → N#CCC(=O)Cc1ccc(C#N)cc1.O: 47.5 ± 1.1
CC(O)(O)CC#N → CC(=O)CC#N.O: 46.5 ± 0.5
N#CCC(O)(O)CCCO → N#CCC(=O)CCCO.O: 50.6 ± 0.7
N#CCC(O)(O)Cc1ccc(F)cc1 → N#CCC(=O)Cc1ccc(F)cc1.O: 50.0 ± 1.0
C#CCC(O)(O)CC#N → C#CCC(=O)CC#N.O: 45.9 ± 0.6